Loss of ethane, calculated reaction energy and barrier (gas phase, electronic energies; products apart; closed-shell steps only)

reaction energy, barrier in kcal/mol
CCB(O)OC(O)(O)CC>>CC.CCB(O)OC(=O)O  -4 ± 1  83 ± 1
C=C(CC)NC(O)(F)CC>>C=C(CC)NC(=O)F.CC  -1 ± 1  85 ± 1
C/C=C/[C@@H](N)[C@H](O)CC>>C/C=C/C(N)C=O.CC  17 ± 1  90 ± 1
CCOCC(F)(Cl)OC#N>>CC.N#COC(F)(Cl)C=O  13 ± 1  93 ± 2
CCC(O)C(N)(N)CO>>CC.NC(N)(C=O)CO  16 ± 1  94 ± 1
CCC#C[Si](C)(Cl)CC>>C=[Si](Cl)C#CCC.CC  58 ± 1  95 ± 1
C=CONC(CC)(CC)CC>>C=CON=C(CC)CC.CC  7 ± 1  95 ± 1
C=C(C)/N=C(\CC)NCP>>C=C(C)N=C=NCP.CC  25 ± 1  96 ± 1
CCOC(NC)NN>>CC.CNC(=O)NN  -21 ± 1  97 ± 1
C=C(CC)NC(O)(F)CC>>C=C(CC)/N=C(\O)F.CC  18 ± 1  102 ± 1
CCC([SiH3])(NC)/C(C)=N/O>>C/N=C([SiH3])\C(C)=N\O.CC  18 ± 1  105 ± 1
CCC(N)C(=O)NC>>CC.CNC(=O)C=N  20 ± 1  107 ± 1